Calculated start, saddle point and product (gas phase, electronic energies; ±0.6 kcal/mol)

CC/N=C(/O)COP → CCNC(=O)COP ([1,3] hydrogen shift)

18
reactant, positions in Å
C 1.1 -1.3 1.8
C 0.1 -2.1 0.8
N -0.8 -1.4 -0.1
C -0.7 -0.2 -0.5
O -1.6 0.2 -1.4
C 0.4 0.9 -0.3
O -0.1 2.2 -0.4
P -0.2 2.8 -2.0
H 1.9 -0.9 1.2
H 0.5 -0.6 2.3
H 1.5 -2.1 2.5
H -0.5 -2.7 1.4
H 0.7 -2.8 0.2
H -2.2 -0.5 -1.5
H 0.8 0.8 0.7
H 1.2 0.7 -1.1
H -0.1 4.2 -1.6
H -1.6 2.9 -2.1

18
transition state, 29.3 kcal/mol above the reactant
C 0.9 -1.5 1.7
C -0.0 -2.1 0.7
N -0.7 -1.2 -0.2
C -0.6 -0.0 -0.6
O -1.5 0.3 -1.4
C 0.5 1.0 -0.3
O 0.0 2.3 -0.4
P -0.2 2.9 -2.0
H 1.8 -1.0 1.2
H 0.4 -0.7 2.3
H 1.3 -2.2 2.4
H -0.8 -2.7 1.3
H 0.5 -2.8 0.1
H -1.7 -1.0 -1.0
H 0.9 0.9 0.7
H 1.3 0.8 -1.0
H -0.0 4.2 -1.6
H -1.6 3.0 -2.0

18
product, -17.9 kcal/mol relative to the reactant
C 0.2 -1.3 2.3
C 0.2 -1.7 0.8
N -0.9 -1.0 0.1
C -0.8 0.2 -0.5
O -1.7 0.8 -1.0
C 0.6 0.8 -0.7
O 0.6 2.1 -1.2
P 0.0 2.3 -2.7
H 0.4 -0.3 2.5
H -0.7 -1.6 2.8
H 1.0 -1.9 2.8
H 0.1 -2.8 0.7
H 1.2 -1.4 0.4
H -1.8 -1.3 0.2
H 1.1 0.8 0.3
H 1.2 0.1 -1.3
H 0.8 3.4 -3.0
H -1.1 3.0 -2.5

Bond lengths, start to saddle to product (Å; atoms in order): O5–H14 0.97, 1.30, 2.42; N3–H14 2.21, 1.34, 1.01